Computed reactions, easiest found (gas phase, electronic energies; products apart; machine-learned potential, ±0.8 kcal/mol)

{"reactant": "O=C(O)C(C[N+](=O)[O-])C(F)F", "reactions_kcal_mol": [{"product": "C=C(C(=O)O)C(F)F.O=NO", "barrier": 43.5, "reaction_energy": 17.5}, {"product": "O=C(O)C(/C=[N+](\\[O-])O)C(F)F", "barrier": 67.8, "reaction_energy": 14.4, "type": "[1,3] hydrogen shift"}, {"product": "O=NOCC(C(=O)O)C(F)F", "barrier": 68.7, "reaction_energy": 2.8, "type": "[1,2] shift of a group"}, {"product": "O=C1O[N+]([O-])(O)CC1C(F)F", "barrier": 68.9, "reaction_energy": 44.1}, {"product": "O=C(O)C(/C=[N+](/[O-])O)C(F)F", "barrier": 69.5, "reaction_energy": 15.4, "type": "[1,3] hydrogen shift"}]}